Calculated reaction path (electronic energies, gas phase; ±0.6 kcal/mol)

N[C@H]1CC(=O)[C@@H]1NO → N=CC/C(O)=C\NO

16
reactant, positions in Å
N 2.02 0.02 -0.35
C 0.78 -0.00 0.40
C 0.43 1.30 1.15
C -1.01 1.08 0.72
O -2.08 1.46 1.12
C -0.60 0.04 -0.32
N -1.41 -1.14 -0.34
O -1.04 -1.88 -1.52
H 2.02 0.79 -1.00
H 2.12 -0.82 -0.90
H 0.79 -0.85 1.08
H 0.63 1.36 2.22
H 0.86 2.18 0.66
H -0.50 0.52 -1.31
H -2.37 -0.86 -0.51
H -0.89 -2.76 -1.18

16
transition state, 30.4 kcal/mol above the reactant
N 1.81 0.94 -0.77
C 1.09 0.19 0.07
C 0.32 0.86 1.13
C -0.75 1.10 0.05
O -0.80 2.20 -0.52
C -1.20 -0.13 -0.47
N -1.31 -1.27 0.38
O -0.66 -2.40 -0.30
H 1.50 1.91 -0.85
H 2.12 0.52 -1.63
H 1.21 -0.88 0.02
H 0.03 0.19 1.93
H 0.74 1.80 1.47
H -1.72 -0.13 -1.42
H -2.28 -1.56 0.39
H -0.35 -2.92 0.44

16
product, 1.9 kcal/mol relative to the reactant
N 2.37 0.91 -0.88
C 2.04 0.27 0.17
C 0.66 0.30 0.74
C -0.42 0.70 -0.23
O -0.19 1.80 -1.00
C -1.61 0.08 -0.30
N -1.92 -1.00 0.56
O -2.37 -2.11 -0.26
H 0.76 1.80 -1.20
H 3.35 0.79 -1.11
H 2.77 -0.32 0.74
H 0.41 -0.67 1.16
H 0.67 1.00 1.58
H -2.34 0.41 -1.03
H -2.75 -0.78 1.09
H -1.67 -2.76 -0.12

Changing bonds at start, saddle and product (Å; atoms numbered as listed): N1-H9 1.01, 1.02, 1.86; C2-C6 1.56, 2.38, 3.69; O5-H9 4.66, 2.34, 0.97


O=C1N2CCCC12O → O=C1CCCN=C1O

15
reactant, positions in Å
O 2.60 0.66 -0.07
C 1.49 0.44 -0.44
N 0.67 -0.58 -0.89
C 0.05 -1.48 0.08
C -0.50 -0.56 1.18
C -0.87 0.74 0.46
C 0.10 0.82 -0.70
O -0.40 1.51 -1.77
H 0.78 -2.20 0.45
H -0.75 -2.02 -0.43
H 0.28 -0.37 1.92
H -1.35 -1.00 1.70
H -0.81 1.61 1.11
H -1.87 0.70 0.03
H 0.30 1.65 -2.41

15
transition state, 8.2 kcal/mol above the reactant
O 2.54 0.77 -0.78
C 1.44 0.31 -0.55
N 0.87 -0.88 -0.82
C -0.00 -1.55 0.14
C -0.53 -0.58 1.18
C -0.95 0.66 0.40
C 0.14 0.96 -0.55
O -0.14 1.81 -1.53
H 0.56 -2.36 0.60
H -0.82 -2.00 -0.42
H 0.26 -0.32 1.88
H -1.36 -1.00 1.75
H -1.10 1.53 1.05
H -1.88 0.50 -0.16
H 0.69 2.05 -1.96

15
product, -31.3 kcal/mol relative to the reactant
O 2.04 0.76 -1.66
C 1.08 0.22 -0.89
N 1.09 -1.02 -0.63
C 0.05 -1.56 0.22
C -0.59 -0.55 1.16
C -1.09 0.65 0.37
C 0.04 1.21 -0.44
O 0.15 2.37 -0.77
H 0.49 -2.38 0.79
H -0.72 -2.01 -0.42
H 0.15 -0.22 1.89
H -1.40 -1.01 1.72
H -1.52 1.44 0.98
H -1.86 0.32 -0.35
H 1.82 1.70 -1.73

Bond lengths, start to saddle to product (Å; atoms in order): N3-C7 1.52, 2.00, 2.47; O8-H15 0.96, 0.97, 2.04; O1-H15 3.43, 2.54, 0.97